Calculated reaction energies (gas phase, electronic energies; products apart; closed-shell steps only; from a machine-learned potential)

CN(C)[C@H]1CCC=C[C@H]1C(=O)O

| product | reaction energy (kcal/mol) |
|---|---|
| CN(C)C1C=CCCC1.O=C=O | -4.8 ± 0.8 |
| CN(C)C1CC=CCC1.O=C=O | -5.4 ± 0.8 |

CC(=O)C[C@H]1CCC=C[C@H]1F

| product | reaction energy (kcal/mol) |
|---|---|
| C[C@]1(O)C[C@H]2CC=C[C@@H]1[C@H]2F | -1.0 ± 0.8 |
| CC1=C[C@H]2CC[C@H](C[C@H]2F)O1 | +4.5 ± 0.8 |

COC[C@H]1C=CCC[C@H]1CCl

| product | reaction energy (kcal/mol) |
|---|---|
| C=C1CCC=CC1COC.Cl | +16.8 ± 0.8 |
| C=C/C=C/COC.C=CCCl | +43.8 ± 0.8 |
| C=C/C=C(/COC)C(C)CCl | +16.0 ± 0.8 |
| ClC[C@@H]1CC[C@@H]2COC[C@H]1C2 | -19.9 ± 0.8 |

C1=CC(c2ccco2)CCC1

| product | reaction energy (kcal/mol) |
|---|---|
| CC/C=C\C=C\c1ccco1 | +13.0 ± 0.4 |
| C1=CC2/C=C\CCC/C=C/1O2 | +27.9 ± 0.5 |

CC(=O)N[C@H]1CCC=C[C@@H]1C(N)=O

| product | reaction energy (kcal/mol) |
|---|---|
| CC(=O)NC1CC=CCC1.N=C=O | +18.6 ± 0.9 |
| C.NC(=O)[C@H]1C=CCC[C@@H]1N=C=O | +17.7 ± 0.9 |
| CC/C=C\C(/C=N/C(C)=O)C(N)=O | +30.1 ± 0.9 |
| CC(=O)/N=C/CC/C=C\CC(N)=O | +29.3 ± 0.9 |

FC(F)C1CC=CCC1

| product | reaction energy (kcal/mol) |
|---|---|
| C=CC(F)F.C=CC=C | +46.6 ± 0.6 |
| F.F/C=C1\CC=CCC1 | +20.8 ± 0.6 |
| C=C/C=C\CCC(F)F | +19.5 ± 0.6 |
| FC1(F)[C@@H]2CC[C@H]1CC2 | -8.9 ± 0.6 |

C#CCC1CC=CCC1

| product | reaction energy (kcal/mol) |
|---|---|
| C1=C[C@@H]2CC[C@H](C=1)CC2 | +10.9 ± 0.4 |
| C#CCC(C)/C=C\C=C | +18.5 ± 0.4 |
| C#C/C=C/CC/C=C\C | +20.0 ± 0.4 |

COC(=O)[C@H]1C=CCC[C@H]1N

| product | reaction energy (kcal/mol) |
|---|---|
| COC(=O)C1C=CCC=C1.N | +15.8 ± 0.8 |
| COC(=O)C/C=C\CCC=N | +19.4 ± 0.8 |
| CC/C=C\C(=C/N)C(=O)OC | +9.5 ± 0.8 |

NC(=O)C1C=CCCC1

| product | reaction energy (kcal/mol) |
|---|---|
| N=C(O)C1C=CCCC1 | +10.0 ± 0.6 |
| C1=CCCCC1.N=C=O | +15.9 ± 0.6 |
| N/C(O)=C1\C=CCCC1 | +17.1 ± 0.6 |
| N=C1O[C@H]2CCC[C@@H]1C2 | +3.3 ± 0.6 |

C[Si](C)(C)[C@H]1C=CCC[C@@H]1CCl

| product | reaction energy (kcal/mol) |
|---|---|
| C=[Si](C)C.ClCC1C=CCCC1 | +52.8 ± 0.8 |

C#CC[C@H]1C=CCC[C@H]1COC

| product | reaction energy (kcal/mol) |
|---|---|
| C=C=C.COCC1C=C=CCC1 | +63.6 ± 0.5 |
| C#CC[C@H]1C=CCC[C@H]1C.C=O | +8.7 ± 0.5 |
| C#CC/C(=C/C=C)C(C)COC | +17.9 ± 0.5 |

ClC[C@H]1CCC=C[C@H]1[C@@H]1CO1

| product | reaction energy (kcal/mol) |
|---|---|
| OC/C=C1\C=CCCC1CCl | -13.1 ± 0.8 |
| C=C1CCC=C[C@H]1[C@@H]1CO1.Cl | +17.9 ± 0.8 |
| CC(=O)[C@@H]1C=CCC[C@@H]1CCl | -27.0 ± 0.8 |